Easiest reactions found, calculated (gas phase, electronic energies; products apart; closed-shell steps only; from a machine-learned potential)

Start: O=C(CF)/N=C\C(F)(F)F
→ FC1O/C1=N/CC(F)(F)F: barrier 277 ± 3 kJ/mol; ΔE = 94 ± 3 kJ/mol


Start: CSCC(=O)/N=C/C1CC1
→ C=C(O)/N=C/C1CC1.C=S: barrier 219 ± 3 kJ/mol; ΔE = 172 ± 3 kJ/mol
→ CS/C=C([O-])\[NH+]=C\C1CC1: barrier 255 ± 3 kJ/mol; ΔE = 94 ± 3 kJ/mol  ([1,3] hydrogen shift)
→ CSC1O/C1=N/CC1CC1: barrier 258 ± 3 kJ/mol; ΔE = 158 ± 3 kJ/mol
→ CS/C=C(O)\N=C\C1CC1: barrier 271 ± 3 kJ/mol; ΔE = 57 ± 3 kJ/mol  ([1,3] hydrogen shift)
→ CCC=C=NC(=O)CSC: barrier 273 ± 3 kJ/mol; ΔE = 21 ± 3 kJ/mol


Start: C=CCCC(=O)/N=C\CC(=O)O
→ C=CCC.O=C=N/C=C/C(=O)O: barrier 302 ± 4 kJ/mol; ΔE = 33 ± 4 kJ/mol


Start: C#CC/C=N/C(=O)COC
→ COCC1=NC2CC2=CO1: barrier 184 ± 3 kJ/mol; ΔE = 72 ± 3 kJ/mol
→ C#CC/C=[NH+]/C([O-])=C/OC: barrier 249 ± 3 kJ/mol; ΔE = 116 ± 3 kJ/mol  ([1,3] hydrogen shift)
→ C#CC/C=N/C(=C)O.C=O: barrier 274 ± 3 kJ/mol; ΔE = 86 ± 3 kJ/mol  (loss of formaldehyde)
→ C#CCC#N.COCC=O: barrier 322 ± 3 kJ/mol; ΔE = 63 ± 3 kJ/mol
→ C.C#CC/C=N/C(=O)C=O: barrier 377 ± 9 kJ/mol; ΔE = 16 ± 3 kJ/mol  (loss of methane)